Calculated reactions, lowest barriers found (electronic energies, gas phase; reactants and products apart; closed-shell steps only; ±3 kJ/mol)

{"reactant": "C/C=C/C(CC)CCl", "reactions_kj_mol": [{"product": "C=C(/C=C/C)CC.Cl", "barrier": 242, "reaction_energy": 57, "type": "loss of hydrogen chloride"}, {"product": "C=C.CC/C=C/CCl", "barrier": 257, "reaction_energy": 115, "type": "loss of ethylene"}, {"product": "C[C@H]1CC[C@@H](CCl)C1", "barrier": 431, "reaction_energy": -62}]}
{"reactant": "CCSC=O.OC(S)NS", "reactions_kj_mol": [{"product": "CCS[C@H](O)S[C@@H](O)NS", "barrier": 162, "reaction_energy": -17, "type": "addition"}]}
{"reactant": "C=C(S)/C(=C/CC)SC", "reactions_kj_mol": [{"product": "CCC1CC(S)=C1SC", "barrier": 150, "reaction_energy": 18, "type": "ring closure (ring of 4)"}]}
{"reactant": "CC(=C=S)CF.CSC(=N)Br", "reactions_kj_mol": [{"product": "CSC(=N)C(C)(CF)C(=S)Br", "barrier": 173, "reaction_energy": -105}, {"product": "CSC(N)(Br)C(=S)/C(C)=C/F", "barrier": 204, "reaction_energy": -66, "type": "addition"}]}